Calculated reaction energies (gas phase, no zero-point energy; reactants and products apart; machine-learned potential, ±0.5 kcal/mol)

Reactant: NCCO.[SiH4]
Product: NCCO[SiH3].[H][H]
Reaction energy: -15 kcal/mol

Reactant: NCCO.[SiH4]
Product: OCCN[SiH3].[H][H]
Reaction energy: -6 kcal/mol

Reactant: NCCO.[SiH4]
Product: NC([SiH3])CO.[H][H]
Reaction energy: +9 kcal/mol

Reactant: NCCO.[SiH4]
Product: NCC(O)[SiH3].[H][H]
Reaction energy: +11 kcal/mol

* * *

Reactant: NCc1ccncc1.[SiH4]
Product: NCC1=CCN=CC1[SiH3]
Reaction energy: +2 kcal/mol

Reactant: NCc1ccncc1.[SiH4]
Product: NCC1C=CN([SiH3])C=C1
Reaction energy: -11 kcal/mol

Reactant: NCc1ccncc1.[SiH4]
Product: NCC1([SiH3])C=CNC=C1
Reaction energy: +3 kcal/mol